Substitution at carbon: 13 computed examples (gas phase, electronic energies; relative to the pair in contact; products in contact; closed-shell steps only; machine-learned potential)

barrier, reaction energy in kcal/mol
COC(=O)/C=C/C(C)=O.[Cl-] | CC(=O)/C=C/Cl.CO[C-]=O | 62.1 ± 0.7 | 54.5 ± 0.7
COC(=O)/C=C/C(C)=O.[Cl-] | CCl.CO/C([O-])=C/C=C=O | 69.9 ± 2.1 | 64.9 ± 2.2
CC(=O)/C=C/C(F)(F)F.[Cl-] | CCl.O=[C-]/C=C/C(F)(F)F | 78.4 ± 0.8 | 73.6 ± 0.8
COC(=O)/C=C/C(C)=O.[Cl-] | CC(=O)/C=C/C(=O)[O-].CCl | 56.7 ± 0.7 | -0.7 ± 0.7
CC(=O)/C=C/OC(F)(F)F.[Cl-] | CC(=O)/C=C/Cl.[O-]C(F)(F)F | 19.5 ± 0.8 | -2.1 ± 0.8
C=CC(=O)CN(C)C.C[S-] | C=CSC.CN(C)C[C-]=O | 61.4 ± 0.7 | 45.9 ± 0.7
CC(=O)/C=C/CCl.[C-]#N | CC(=O)/C=C/CC#N.[Cl-] | 13.7 ± 0.6 | -35.0 ± 0.6
COC/C=C/C(C)=O.O=P([O-])(O)O | CC(=O)/C=C/C[O-].COP(=O)(O)O | 46.4 ± 0.9 | 35.7 ± 0.9
C=CC(=O)CSC.[Br-] | C=CC(=O)C[S-].CBr | 37.2 ± 0.6 | 31.6 ± 0.6
CC(=O)/C=C/CC(C)=O.[Br-] | C=C/C=C(/C)[O-].CC(=O)Br | 43.1 ± 0.7 | 36.6 ± 0.8
C=C[O-].CC(=O)/C=C\Br | C=CO/C=C\C(C)=O.[Br-] | 11.0 ± 0.6 | -29.8 ± 0.7
C=CC(=O)COC(C)=O.[Cl-] | C=CCl.CC(=O)OC[C-]=O | 85.9 ± 0.7 | 72.3 ± 0.7
C=CC(=O)CS(C)(=O)=O.[Cl-] | C=CC(=O)CS(=O)[O-].CCl | 42.0 ± 0.7 | 22.3 ± 0.7